Computed barriers for different R in [R]C=CCCl with acetic acid (addition) (gas phase, no zero-point energy; relative to separate molecules; lowest routes found; from a machine-learned potential, ±0.7 kcal/mol)

R = fluoromethyl: CC(=O)O.FC/C=C/CCl → CC(=O)OC(CF)CCCl

| R | barrier (kcal/mol) | reaction energy (kcal/mol) |
|---|---|---|
| methoxy | 29.6 | -17.6 |
| methyl | 32.8 | -16.6 |
| trifluoromethoxy | 33.9 | -20.4 |
| fluoromethyl | 35.9 | -18.0 |
| H | 36.2 | -16.8 |
| silyl | 37.4 | -10.7 |
| methoxycarbonyl | 39.8 | -13.8 |
| dihydroxyboryl | 40.0 | -13.1 |